Isomers by computed energy, kJ/mol (electronic energies, gas phase; best shapes found; ±3 kJ/mol)

isomer,energy
O=C1NC[C@@H]2NC[C@H]1N2,0
NC1CN=CCNC1=O,44
C=NCCNC(=O)C=N,87
NC1CN=CCN=C1O,93
N[C@@H]1CN[C@@H]2CN2C1=O,124
N[C@@H]1[C@H]2N=CCN[C@@]12O,174